Ring opening: 6 computed examples (gas phase, no zero-point energy; from a machine-learned potential)

(barrier, reaction energy; kcal/mol)
FC1=CC2CN12>>FC1=NCC=C1  28.2 ± 2.1  -58.7 ± 0.4
C=C1CC=C1O>>C=C=C(O)C=C  42.7 ± 0.2  7.0 ± 0.2
S=C=NC(=S)/C=C1\NS1>>S=C=NC(=S)C=C=[NH+][S-]  32.9 ± 0.7  17.7 ± 0.7
NC1=C[C@]2(N)O[C@H]12>>NC1=CC(=[NH2+])C1[O-]  2.6 ± 0.5  -15.6 ± 0.5
ClC1=CN2NC12>>Clc1cn[nH]c1  31.4 ± 2.0  -78.1 ± 0.4
SC1=CNC12CC2>>N=CC(S)=C1CC1  33.7 ± 0.5  -14.2 ± 0.5